Computed reactions and their energies (gas phase, electronic energies; relative to separate molecules; machine-learned potential, ±1.1 kcal/mol)

CC(C=[CH2:4])=[CH2:3].N#C/C=C/[c:1]1ccc(F)c[cH:2]1 → CC1=C[CH2:4][C@@:1]2(/C=C/C#N)C=CC(F)=C[C@H:2]2[CH2:3]1 ([4+2] cycloaddition): formed C1–C4, C2–C3; ΔE = -6.2 kcal/mol